Computed reactions, easiest found (gas phase, no zero-point energy; closed-shell steps only; machine-learned potential, ±0.3 kcal/mol)

Reactions of CCB1CO1
* COB1CC1, Ea = 62.6 kcal/mol, energy change 9.3 kcal/mol
* CCBC=O, Ea = 64.6 kcal/mol, energy change 24.9 kcal/mol
* CC/C=B\O, Ea = 68.6 kcal/mol, energy change 5.3 kcal/mol
* CC/C=B/O, Ea = 68.7 kcal/mol, energy change 5.0 kcal/mol
* CC=BCO, Ea = 77.1 kcal/mol, energy change 45.6 kcal/mol